[1,4] hydrogen shift, calculated (gas phase, no zero-point energy; closed-shell steps only)

(reaction energy, barrier; kcal/mol)
CC(=O)CC[C+](C)C | CC(=[OH+])CC=C(C)C | -13 ± 1 | 1 ± 1
CN(C)/C=C(/[O-])C(=[NH2+])Br | CN(C)/C=C(/O)C(=N)Br | -17 ± 1 | 5 ± 1
C[C+](C)CCCO | CC(C)CCC=[OH+] | -5 ± 1 | 11 ± 1
N=C(C1=[BH-][NH2+]1)/C(S)=N/CCl | N=C(/C([S-])=N/CCl)C1B[NH2+]1 | 13 ± 1 | 19 ± 1
COC[C+](C)C | C=[O+]CC(C)C | -6 ± 1 | 22 ± 1
NCON=C=O | [NH2+]=CO/N=C/[O-] | 9 ± 1 | 36 ± 1
CNC1OCN=C1N=S | C/[NH+]=C1\OC[N-]\C1=N\S | -10 ± 2 | 41 ± 2
C=CC(=C=S)NCC | C/C=C(/C#[S+])[N-]CC | 36 ± 1 | 59 ± 1
CC/C(F)=C/OC | [CH2-]/[O+]=C\C(F)CC | 44 ± 1 | 63 ± 1
CCC1=CCPC1=O | CCC1=CC=[PH]=C1O | 12 ± 1 | 101 ± 1